[R]c1ccccc1 with hydrogen cyanide (addition): computed barriers for 5 substituents R (electronic energies, gas phase; relative to separate molecules; closed-shell steps only; lowest routes found; machine-learned potential, ±0.7 kcal/mol)

R = aminomethyl: C#N.NCc1ccccc1 → N#CC1(CN)C=CCC=C1

R,barrier / kcal/mol,reaction energy / kcal/mol
aminomethyl,54.2,5.6
silyl,56.0,6.5
methylthio,56.2,8.4
methylsulfinyl,58.3,6.7
methoxycarbonyl,59.7,14.3